Calculated reactions and barriers (gas phase, no zero-point energy; products apart)

CC(C)OC[O:1][CH2:2][OH:3]>>CC(C)OC[OH:1].[CH2:2]=[O:3]
broken O1–C2, O3–H4; formed O1–H4
barrier 50.6 ± 0.3 kcal/mol, reaction energy 16.7 ± 0.3 kcal/mol

C[CH:1]([CH3:2])[O:3]COCO>>C[CH:1]=[CH2:2].OCOC[OH:3]
broken C1–O3, C2–H4; formed O3–H4
barrier 74.0 ± 0.3 kcal/mol, reaction energy 20.0 ± 0.3 kcal/mol

C[CH:1](C)[O:2][CH2:3]OCO>>C[C:1](C)=[O:2].OCO[CH3:3]
broken C1–H4, O2–C3; formed C3–H4
barrier 82.1 ± 0.3 kcal/mol, reaction energy 7.0 ± 0.3 kcal/mol

C[CH:1](C)OCO[CH2:2][OH:3]>>C[C:1]1(C)OCO[CH2:2]1.[OH2:3]
broken C1–H4, C2–O3; formed C1–C2, O3–H4
barrier 95.0 ± 0.3 kcal/mol, reaction energy -0.6 ± 0.3 kcal/mol

* * *

CO[CH2:1][S:2][CH:3](C)N=[C:4](C)C>>C/[CH:3]=N/[CH:4](C)C.CO[CH:1]=[S:2]
broken C1–H5, S2–C3; formed C4–H5
barrier 39.8 ± 0.7 kcal/mol, reaction energy 9.6 ± 0.7 kcal/mol

C[O:1][CH2:2][S:3][CH:4](C)N=[C:5](C)C>>C[O:1][C:5](C)(C)/N=[CH:4]/C.[CH2:2]=[S:3]
broken O1–C2, S3–C4; formed O1–C5
barrier 52.4 ± 0.7 kcal/mol, reaction energy 24.2 ± 0.7 kcal/mol

COC[S:1][CH:2](C)N=C(C)[CH3:3]>>CC(/N=[CH:2]/C)=[CH2:3].COC[SH:1]
broken S1–C2, C3–H4; formed S1–H4
barrier 61.1 ± 0.7 kcal/mol, reaction energy 23.4 ± 0.7 kcal/mol